Isomers, calculated energies in kcal/mol (gas phase, no zero-point energy; best shapes found; ±0.4 kcal/mol)

| isomer | energy |
|---|---|
| [NH2+]=CCCc1ccccc1 | 0.0 |
| [NH2+]=C1CCC2=CCC=CC12 | 12.7 |
| N/C=C\CC1=C[CH+]C=CC1 | 33.8 |
| C=C[NH2+]C1C=CC=CC1=C | 41.7 |
| [NH2+]=C1CCC2=CC1C=CC2 | 57.8 |

| isomer | energy |
|---|---|
| [NH3+]C1CC=CC1 | 0.0 |
| C1=CC[NH2+]CC1 | 0.3 |
| C1=C[NH2+]CCC1 | 2.2 |
| CC1CC=C[NH2+]1 | 2.7 |
| C=CCCC=[NH2+] | 15.3 |
| C=CC[NH2+]C=C | 27.5 |